Easiest reactions found, calculated (gas phase, no zero-point energy; machine-learned potential, ±0.5 kcal/mol)

product, barrier, reaction energy (kcal/mol)

# O=C1C=C1CS
O=C=CC1CS1	34	-23
C=C1C(=O)C1S	61	9  ([1,3] shift of a group)
O=CC#CCS	63	-5
O=C1CC12CS2	68	3
OC1=CC/1=C/S	76	18  ([1,5] hydrogen shift)